Calculated reactions, lowest barriers found (electronic energies, gas phase; relative to the pair in contact; products in contact; machine-learned potential, ±0.6 kcal/mol)

reaction, barrier, reaction energy (kcal/mol)
CC#[O+].Nc1ccc(CC(=O)Cl)cc1 >> CC(=O)Cl.Nc1ccc(CC#[O+])cc1  5  2
N#CCCC(=O)Cl.[C-]#N >> N#CCCC(=O)C#N.[Cl-]  2  -19
N#CCCC(=O)Cl.[C-]#N >> C#N.N#CC/C=C(\[O-])Cl  11  -2
N#CCCC(=O)Cl.[C-]#N >> C#N.N#C[CH-]CC(=O)Cl  15  14
N#CCCC(=O)Cl.[C-]#N >> N#CC1=NC(=O)CC1.[Cl-]  24  -25
N#CCCC(=O)Cl.[C-]#N >> N#C/N=[C-]\CCC(=O)Cl  48  37
O=C(Cl)CBr.[Br-] >> O=C(Br)CBr.[Cl-]  11  7
O=C(Cl)CBr.[Br-] >> O/C(Cl)=C\Br.[Br-]  28  11
CC#CCC(=O)Cl.[OH-] >> C/C(O)=[C-]/CC(=O)Cl  8  -17
CC#CCC(=O)Cl.[OH-] >> CO.[C-]#CCC(=O)Cl  41  9
C=CCCC(=O)Cl.C[S-] >> C=CC/C=C(\[O-])Cl.CS  5  -1
C=CCCC(=O)Cl.C[S-] >> C=CC(=O)CCSC.[Cl-]  69  -24
C=CCCC(=O)Cl.C[S-] >> C=C.CSC/C=C(\[O-])Cl  70  2
CC#[O+].O=CCC(=O)Cl >> CC(=O)Cl.O=CCC#[O+]  15  8
CC#[O+].O=CCC(=O)Cl >> CC(=[OH+])O/C=C\C(=O)Cl  29  -1
CC#[O+].O=CCC(=O)Cl >> C/[O+]=C/CC(=O)Cl.[C-]#[O+]  70  16
CC#[O+].O=CCC(=O)Cl >> CC(=[OH+])CC(=O)Cl.[C-]#[O+]  72  -4
CC#[O+].O=CCC(=O)Cl >> C=C=O.O=CCC(=[OH+])Cl  104  28
C=[NH2+].NCC(=O)Cl >> C=N.[NH3+]CC(=O)Cl  3  2
C=[NH2+].NCC(=O)Cl >> CN.[NH2+]=CC(=O)Cl  35  34
CCCC(=O)Cl.C[S-] >> CCC=C=O.CS.[Cl-]  8  -3
CCCC(=O)Cl.C[S-] >> C=C=O.CCSC.[Cl-]  66  -3
C=C[O-].CC(=O)Cl >> C=C([O-])Cl.C=CO  3  -5
C=C[O-].CC(=O)Cl >> CC(=O)CC=O.[Cl-]  3  -39
CC(=O)CCC(=O)Cl.[Br-] >> CC(=O)CCC(=O)Br.[Cl-]  15  10
CC(=O)CCC(=O)Cl.[Br-] >> CC(=O)CCBr.[C-]#[O+].[Cl-]  46  15
CC(=O)CCC(=O)Cl.[Br-] >> C=C.CC(=O)Br.[C-]#[O+].[Cl-]  81  38
C=[O+]C.O=C(Cl)CCO >> C/[O+]=C(/Cl)CCO.C=O  14  0
C=[O+]C.O=C(Cl)CCO >> C/[O+]=C(\Cl)CCO.C=O  43  -4
C=[O+]C.O=C(Cl)CCO >> C=O.CCl.[O+]#CCCO  46  3
CC(=O)OCC(=O)Cl.[BH4-] >> B.CC(=O)OCC=O.[Cl-]  7  -3
CC(=O)OCC(=O)Cl.[BH4-] >> [BH3-]C(C)(O)OCC(=O)Cl  48  -8